Lowest calculated barriers found (electronic energies, gas phase; products apart; machine-learned potential)

reaction, barrier, reaction energy (kJ/mol)
C#CC/C=C(\S)C(C)=O>>C#CC[C@H]1C(=S)[C@@]1(C)O,160 ± 3,142 ± 3
C#CC/C=C(\S)C(C)=O>>C=C1CC1C(=S)C(C)=O,160 ± 3,20 ± 3
C#CC/C=C(\S)C(C)=O>>C#CCC1S/C1=C(/C)O,178 ± 9,73 ± 3
C#CC/C=C(\S)C(C)=O>>C#C.C=CC(=S)C(C)=O,221 ± 3,118 ± 3
C#CC/C=C(\S)C(C)=O>>C#CCCC(=S)C(C)=O,285 ± 3,9 ± 3
C#CC/C=C(\S)C(C)=O>>C#CC/C=C(\S)C(=C)O,290 ± 3,60 ± 3